Calculated reactions, lowest barriers found (electronic energies, gas phase; products apart; closed-shell steps only; machine-learned potential)

{"reactant": "CCOP1CC1", "reactions_kcal_mol": [{"product": "C=CPOCC", "barrier": 55.9, "reaction_energy": 5.8, "error": 2.1}, {"product": "C=C.CCP=O", "barrier": 61.2, "reaction_energy": 11.9, "error": 0.5, "type": "loss of ethylene"}, {"product": "C/C=P/OCC", "barrier": 65.1, "reaction_energy": -1.8, "error": 2.1}, {"product": "C1=PC1.CCO", "barrier": 67.7, "reaction_energy": 45.3, "error": 0.4, "type": "loss of ethanol"}, {"product": "C=C.OP1CC1", "barrier": 67.7, "reaction_energy": 16.2, "error": 0.4, "type": "loss of ethylene"}, {"product": "C1CP1.CC=O", "barrier": 89.5, "reaction_energy": 21.9, "error": 0.5, "type": "loss of acetaldehyde"}]}